[4+2] cycloaddition: 9 computed examples (gas phase, no zero-point energy; relative to separate molecules; machine-learned potential, ±0.8 kcal/mol)

reaction energy in kcal/mol
- O=C=CC=O.O=C=NC(F)=S → O=C/C=C1/OC(=O)N=C(F)S1: -16.8
- O=C=CC(=S)Cl.O=CC(=O)O → O=CC1(O)OC(=O)C=C(Cl)S1: -14.2
- Cc1cnncn1.S=C/N=C\Br → CC1=N[C@H]2N=N[C@@H]1N(C=S)[C@@H]2Br: -15.8
- Cc1cnncn1.S=C/N=C\Br → C[C@]12N=CN=N[C@H]1[C@H](Br)N=CS2: -7.2
- C#C/C(O)=C\O.C=NC/C=C/C → C=NC[C@H]1C=C=C(O)[C@@H](O)[C@@H]1C: -22.7
- O=C=CC(=S)Cl.O=CC(=O)O → O=C(O)C1OSC(Cl)=CC1=O: -12.4
- Cc1cnncn1.S=C/N=C\Br → C[C@]12N=CN=N[C@H]1SC=N[C@H]2Br: -6.0
- Cc1cnncn1.S=C/N=C\Br → C[C@]12C=NN(C=N1)[C@@H](Br)N2C=S: -1.3
- Cl/C=C1\C=CN1.O=C(Cl)C1CN1 → Cl[C@H]1O[C@@](Cl)([C@H]2CN2)[C@H]2C=C1N2: 23.1